Calculated reaction energies (gas phase, electronic energies; from a machine-learned potential, ±0.03 eV)

reactant: C[C@@H]1C[N:1](/C(NN)=[CH:2]\O)[C@@H:3]1[OH:4]
product: CC(C/[N:1]=C(\NN)[CH2:2]O)[CH:3]=[O:4]
bonds: broken N1–C3, O4–H5; formed C2–H5
reaction energy: -0.82 eV

reactant: C[C@H]1[C@@H](O)[N:2](/C(=C\[OH:3])NN)[CH2:1]1
product: CC(C(O)/[N:2]=C(/C=[O:3])NN)[CH3:1]
bonds: broken C1–N2, O3–H4; formed C1–H4
reaction energy: -1.06 eV

reactant: C[C@@H]1C[N:1](/C(=C\[OH:2])NN)[C@@H:3]1O
product: CC(C/[N:1]=C(/C=[O:2])NN)[CH2:3]O
bonds: broken N1–C3, O2–H4; formed C3–H4
reaction energy: -0.72 eV